[2+2] cycloaddition, calculated (gas phase, no zero-point energy; relative to the pair in contact; machine-learned potential, ±0.4 kcal/mol)

(reaction energy; kcal/mol)
C=[NH2+].O/C=C\S>>O[C@H]1[NH2+]C[C@H]1S  -16.2
C=CO.C=[NH2+]>>OC1C[NH2+]C1  -15.5
C/C=C/O.C=[NH2+]>>C[C@H]1[NH2+]C[C@@H]1O  -19.5
CC(=O)[O-].CS/C=C\O>>CS[C@H]1[C@@H](O)O[C@@]1(C)[O-]  33.0